Computed reactions, easiest found (electronic energies, gas phase; reactants and products apart; closed-shell steps only)

Reactions of C=C[Si](C)(O)C=N
1. C=C[Si@]1(C)O[C@H]1N; barrier 35 ± 1 kcal/mol, ΔE 27 ± 1 kcal/mol
2. C=C.C[Si](=O)C=N; barrier 65 ± 1 kcal/mol, ΔE 44 ± 1 kcal/mol  (loss of ethylene)
3. C.C=C[Si](=O)C=N; barrier 72 ± 1 kcal/mol, ΔE 42 ± 1 kcal/mol  (loss of methane)


Reactions of C=C1CSNS1.CC(P)ON
1. C[C@H](P)ON[C@]1(C)CSNS1; barrier 51 ± 1 kcal/mol, ΔE -19 ± 1 kcal/mol  (addition)
2. C[C@](P)(C[C@H]1CSNS1)ON; barrier 80 ± 1 kcal/mol, ΔE -21 ± 1 kcal/mol  (addition)
3. C[C@](P)(ON)[C@@]1(C)CSNS1; barrier 82 ± 1 kcal/mol, ΔE -22 ± 1 kcal/mol  (addition)


Reactions of C[C@H]1S[C@H]1S.O=C=C1CP1
1. C[C@H]1S[C@H]1SC(=O)[C@@H]1CP1; barrier 29 ± 1 kcal/mol, ΔE -43 ± 1 kcal/mol  (addition)


Reactions of CC[C@]1(C)C=C(O)[C@@H](N=O)O1
1. CCC(C)(C=C=O)O/C=N/O; barrier 30 ± 1 kcal/mol, ΔE -5 ± 1 kcal/mol
2. CC[C@@]1(C)O[C@H]2C(=O)[C@@H]1N2O; barrier 33 ± 1 kcal/mol, ΔE 9 ± 1 kcal/mol
3. CC[C@]1(C)C=C([O-])[C@@H]([NH+]=O)O1; barrier 41 ± 2 kcal/mol, ΔE 26 ± 2 kcal/mol  ([1,4] hydrogen shift)
4. C=C(/C=C(/O)C(O)N=O)CC; barrier 65 ± 1 kcal/mol, ΔE 10 ± 1 kcal/mol
5. C/C=C(C)/C=C(/O)C(O)N=O; barrier 66 ± 1 kcal/mol, ΔE 9 ± 1 kcal/mol
6. C=C.CC1=C[C@@H](O)[C@@H](N=O)O1; barrier 68 ± 1 kcal/mol, ΔE 30 ± 1 kcal/mol  (loss of ethylene)
7. CC[C@]1(C)CC(=O)[C@@H](N=O)O1; barrier 69 ± 1 kcal/mol, ΔE -8 ± 1 kcal/mol  ([1,3] hydrogen shift)